Retro-[2+2] cycloaddition, calculated reaction energy (gas phase, no zero-point energy; products apart; closed-shell steps only)

(reaction energy; kJ/mol)
CCC1(N)NCN1O>>C=NO.CCC(=N)N  -26 ± 2
CCC1(N)NCN1O>>C=N.CC/C(N)=N/O  -15 ± 2
CCC1(CC(C)=C=O)NCO1>>C=N.CCC(=O)CC(C)=C=O  2 ± 3
CNC(C)=C1COC1>>C=C=C(C)NC.C=O  82 ± 2
N=C1SN2[C@@H](Br)[C@H]12>>BrC1C=N1.N=C=S  12 ± 2
CN(N)C1(C)CCN1N>>C=C(C)N(C)N.C=NN  50 ± 3
CCN1CNC1C>>C/C=N\CC.C=N  41 ± 2
O=C1O[C@@H]2[C@H](OO)[C@H]12>>O=C=O.OOC1C=C1  -8 ± 1
CC1=N[C@@H](Br)[C@H]1C>>C/C=C\Br.CC#N  0 ± 2
N[C@@]12CCC[C@]1(Br)SC2>>C=S.NC1=C(Br)CCC1  124 ± 3
NCC1(Cl)CSC1>>C=C(Cl)CN.C=S  136 ± 2
C[C@@H]1[C@@H](C)C(C)(C)[C@H]1F>>C/C=C/F.CC=C(C)C  107 ± 3